Lowest calculated barriers found (gas phase, no zero-point energy; products apart)

reactant: NCCN=O
product: C=N.C=NO
barrier: 33.5 ± 0.3 kcal/mol
reaction energy: 9.6 ± 0.4 kcal/mol

reactant: NCCN=O
product: N=CCNO
barrier: 38.2 ± 0.4 kcal/mol
reaction energy: -7.0 ± 0.4 kcal/mol

reactant: NCCN=O
product: [NH2+]=CCN[O-]
barrier: 44.2 ± 0.4 kcal/mol
reaction energy: 28.3 ± 2.0 kcal/mol

reactant: NCCN=O
product: NC/C=[NH+]/[O-]
barrier: 50.1 ± 0.4 kcal/mol
reaction energy: -4.4 ± 0.3 kcal/mol

reactant: NCCN=O
product: [NH2+]=CC[N-]O
barrier: 52.7 ± 2.1 kcal/mol
reaction energy: 45.3 ± 2.0 kcal/mol

reactant: NCCN=O
product: NC/C=N/O
barrier: 60.8 ± 0.3 kcal/mol
reaction energy: -15.2 ± 0.4 kcal/mol

* * *

reactant: C=C(CC)CN(C)N
product: C=C(C)CC.CN=N
barrier: 48.2 ± 0.7 kcal/mol
reaction energy: 11.7 ± 0.6 kcal/mol

reactant: C=C(CC)CN(C)N
product: C=C(/C=N/C)CC.N
barrier: 69.4 ± 0.6 kcal/mol
reaction energy: -15.5 ± 0.6 kcal/mol

reactant: C=C(CC)CN(C)N
product: C=C([CH-]N(C)[NH3+])CC
barrier: 74.3 ± 0.6 kcal/mol
reaction energy: 73.2 ± 0.6 kcal/mol

reactant: C=C(CC)CN(C)N
product: C=C(CC)C[NH+]([CH2-])N
barrier: 81.5 ± 0.6 kcal/mol
reaction energy: 58.8 ± 0.6 kcal/mol

* * *

reactant: CC[C@@H]1CC=C2NOC[C@H]21
product: CC[C@@H]1CCC(=N)[C@H]1C=O
barrier: 36.2 ± 2.1 kcal/mol
reaction energy: -45.9 ± 0.7 kcal/mol

reactant: CC[C@@H]1CC=C2NOC[C@H]21
product: CC[C@@H]1C[C@@H]2[C@@H]3[C@H]1CON32
barrier: 63.9 ± 0.7 kcal/mol
reaction energy: 5.2 ± 0.7 kcal/mol

* * *

reactant: O=CCOP(=O)([O-])O
product: O=P1([O-])OCC(O)O1
barrier: 8.3 ± 0.6 kcal/mol
reaction energy: -2.9 ± 0.6 kcal/mol

reactant: O=CCOP(=O)([O-])O
product: O=P([O-])(O)O/C=C\O
barrier: 21.2 ± 0.6 kcal/mol
reaction energy: 0.6 ± 0.6 kcal/mol

reactant: O=CCOP(=O)([O-])O
product: O=P(O)(O)O/C=C/[O-]
barrier: 27.9 ± 0.6 kcal/mol
reaction energy: 27.2 ± 0.6 kcal/mol